Computed reactions, easiest found (gas phase, no zero-point energy; products apart; from a machine-learned potential)

Reactant: C#CC1=C(OCO)C1
Product: C#CC1CC1=O.C=O
Reaction energy: 1 ± 1 kJ/mol
Barrier: 152 ± 1 kJ/mol

Reactant: C#CC1=C(OCO)C1
Product: C#CC(=C)[C]OCO
Reaction energy: 79 ± 1 kJ/mol
Barrier: 192 ± 1 kJ/mol

Reactant: C#CC1=C(OCO)C1
Product: C#CC1=C(O)C1.C=O
Reaction energy: 73 ± 1 kJ/mol
Barrier: 230 ± 1 kJ/mol

Reactant: C#CC1=C(OCO)C1
Product: O=C1CC1=C=CCO
Reaction energy: -61 ± 1 kJ/mol
Barrier: 264 ± 1 kJ/mol

Reactant: C#CC1=C(OCO)C1
Product: C=C=C1C=C1OCO
Reaction energy: 38 ± 1 kJ/mol
Barrier: 336 ± 1 kJ/mol

Reactant: N=NCN(CCO)[SiH2]N
Product: N[SiH2]N(N)C/N=C/CO
Reaction energy: -5 ± 3 kJ/mol
Barrier: 148 ± 3 kJ/mol

Reactant: N=NCN(CCO)[SiH2]N
Product: N[N-]C/[N+](=C/CO)[SiH2]N
Reaction energy: 148 ± 3 kJ/mol
Barrier: 156 ± 3 kJ/mol

Reactant: N=NCN(CCO)[SiH2]N
Product: N/N=C/N(CCO)[SiH2]N
Reaction energy: -52 ± 3 kJ/mol
Barrier: 263 ± 3 kJ/mol

Reactant: N=NCN(CCO)[SiH2]N
Product: C=CN(CN=N)[SiH2]N.O
Reaction energy: 36 ± 3 kJ/mol
Barrier: 311 ± 3 kJ/mol

Reactant: N=NCN(CCO)[SiH2]N
Product: N=NC[NH+](C[CH-]O)[SiH2]N
Reaction energy: 329 ± 3 kJ/mol
Barrier: 335 ± 3 kJ/mol